[1,3] hydrogen shift, calculated barrier (electronic energies, gas phase; closed-shell steps only; machine-learned potential)

barrier in kJ/mol
O=C(Cc1ccco1)O[O-]>>[O-][OH+]/C([O-])=C/c1ccco1  274 ± 2
C=CC1CO1>>C/C=C1\CO1  350 ± 1
CO[C@@H]1CC(=O)[C@@H](OC)CO1>>CO[C@@H]1C=C(O)[C@@H](OC)CO1  296 ± 2
N#CC[N+](=O)[O-]>>N#C/C=[N+](\[O-])O  245 ± 2
C[Si]1(C)CCCC1=O>>C[Si]1(C)CCC=C1O  289 ± 2
CC(C)NC(N)S>>CC(C)NC([NH3+])[S-]  123 ± 2
N=C(O)C1=CC1O>>NC(=O)C1=CC1O  151 ± 2
NC(=O)C1(O)CS1>>N=C(O)C1(O)CS1  210 ± 2
C=C(PO)C(C)S>>C/C(=P/O)C(C)S  196 ± 2
C/C(=C(\N)S)N(C=O)C1=[S+][BH2-]1>>C/C(=C(\[NH3+])[S-])N(C=O)C1=[S+][BH2-]1  146 ± 3
C[C@@]12CC(=S)[C@@H](CO1)O2>>CC12CC(S)=C(CO1)O2  310 ± 3